Loss of acetaldehyde, calculated reaction energy and barrier (gas phase, electronic energies; products apart; closed-shell steps only)

(reaction energy, barrier; kcal/mol)
- C[C@H](O)O[C@]1(C)CC[C@@H]1F → CC=O.C[C@@]1(O)CC[C@@H]1F: +11.1 ± 0.7, 44.8 ± 0.7
- CCOC1CC(=S)C1=C=O → CC=O.O=CC1=CCC1=S: +14.2 ± 0.7, 46.6 ± 0.7
- C[C@H]1O[C@@](Br)(ON=S)CS1 → CC=O.O=C(Br)CSN=S: -15.5 ± 2.1, 27.9 ± 0.7
- C=CON1CCC1C → CC1=NCC1.CC=O: -28.0 ± 0.6, 31.8 ± 0.6
- C=C1OC(C)OC1=C → C=C1CC1=O.CC=O: +50.7 ± 0.3, 74.5 ± 0.3
- C=COC(=N)CNN → CC=O.N#CCNN: -0.4 ± 0.6, 39.6 ± 0.6
- CC(=O)[C@]1(C#N)COC[C@@H]1S → CC=O.N#CC1=COCC1S: +20.1 ± 0.8, 68.7 ± 0.8
- CC=C=C(C)N(N)OCC → C/C=C/C(C)=N\N.CC=O: -46.4 ± 0.7, 23.7 ± 0.7
- C=COC(=N)CNN → CC=O.N=C=CNN: +28.3 ± 0.6, 64.5 ± 0.6
- CCOC(=O)N=N → CC=O.NN=C=O: +11.6 ± 0.5, 54.8 ± 0.5
- C#CC(N)(N)C(C)O → C=C=C(N)N.CC=O: +12.9 ± 0.6, 47.0 ± 0.6
- C=C=NC(C)OCC → CC=O.CCCC#N: -21.7 ± 0.6, 74.8 ± 0.6